Isomers by computed energy, eV (gas phase, electronic energies; best shapes found)

| isomer | energy |
|---|---|
| NCC1(O)CCC=CN1 | 0.00 |
| CCC1CN=C(CN)O1 | 0.02 ± 0.03 |
| NC[C@]12CC[C@H](CN1)O2 | 0.11 ± 0.03 |
| NCC1=NCC(O)CC1 | 0.20 ± 0.03 |
| NCC1=CCC(O)CN1 | 0.24 ± 0.03 |
| NCC1(O)CC=CCN1 | 0.26 ± 0.03 |
| N/C=C1/CCC(O)CN1 | 0.27 ± 0.03 |
| N/C=C1/CCC(CN)O1 | 0.47 ± 0.03 |

| isomer | energy |
|---|---|
| CC(=O)C/C(C)=C/Br | 0.00 |
| C=C(C)C(Br)C(C)=O | 0.04 ± 0.02 |
| C=C1OC(C)(C)C1Br | 0.67 ± 0.02 |
| C=C(C)O/C(C)=C/Br | 0.84 ± 0.02 |
| CC1=[O+][C-](C)C(Br)C1 | 2.01 ± 0.09 |

| isomer | energy |
|---|---|
| CC1=C(C=N)CNC1 | 0.00 |
| C=NC1=C(C)CNC1 | 0.42 ± 0.03 |
| C=C1CNCC12CN2 | 0.98 ± 0.02 |
| C=[NH+][C-]1CNCC1=C | 1.59 ± 0.02 |
| C=NC/C(C)=C1/CN1 | 1.86 ± 0.02 |
| C=CCNCC1=NC1 | 2.01 ± 0.02 |
| C[C@]12CN1C[C@]21CN1 | 2.11 ± 0.02 |

| isomer | energy |
|---|---|
| C=CC(C)S(=O)[Se]C | 0.00 |
| C=CC([Se]C)S(C)=O | 0.46 ± 0.03 |
| C[Se]C1(S(C)=O)CC1 | 0.55 ± 0.03 |
| CSOC/C=C\[Se]C | 0.68 ± 0.03 |
| C=C[C-]([Se]C)[S+](C)O | 1.32 ± 0.03 |
| C=CC([Se]C)[S+]([CH2-])O | 1.75 ± 0.03 |